Lowest calculated barriers found (gas phase, electronic energies; products apart; closed-shell steps only)

{"reactant": "CC#CCOB(O)O", "reactions_kcal_mol": [{"product": "C/C=C1\\COB(O)O1", "reaction_energy": -21.7, "barrier": 63.6, "error": 0.6}, {"product": "C=C=C(C)OB(O)O", "reaction_energy": -1.6, "barrier": 73.6, "error": 0.6, "type": "[1,3] shift of a group"}, {"product": "C=C=C=C.OB(O)O", "reaction_energy": 31.6, "barrier": 77.9, "error": 0.6}, {"product": "CC1=CCOB(O)O1", "reaction_energy": -26.6, "barrier": 78.2, "error": 0.6}, {"product": "CC#CC=O.OBO", "reaction_energy": 48.7, "barrier": 80.7, "error": 0.6}, {"product": "CC1=C(OB(O)O)C1", "reaction_energy": 17.1, "barrier": 90.6, "error": 2.1}]}